Lowest calculated barriers found (gas phase, no zero-point energy; reactants and products apart; closed-shell steps only)

{
  "reactant": "C/C(=C/F)NO.COC(C)N1NO1",
  "reactions_ev": [
    {
      "product": "CO[C@@H](C)N1ON1[C@H](F)[C@H](C)NO",
      "barrier": 3.36,
      "reaction_energy": -1.0,
      "error": 0.04,
      "type": "addition"
    }
  ]
}
{
  "reactant": "O=C1CC2=CNN12",
  "reactions_ev": [
    {
      "product": "N=CC1=NC(=O)C1",
      "barrier": 0.56,
      "reaction_energy": -2.53,
      "error": 0.02,
      "type": "ring opening"
    }
  ]
}
{
  "reactant": "C/C=C/C1C=C1.OCN=C=S",
  "reactions_ev": [
    {
      "product": "CCC(C(=S)/N=C\\O)C1C=C1",
      "barrier": 1.59,
      "reaction_energy": -1.08,
      "error": 0.03,
      "type": "addition"
    },
    {
      "product": "C=CC(C(=S)NCO)C1C=C1",
      "barrier": 1.6,
      "reaction_energy": -0.73,
      "error": 0.03,
      "type": "addition"
    },
    {
      "product": "CC(CC1C=C1)OCN=C=S",
      "barrier": 2.24,
      "reaction_energy": -0.67,
      "error": 0.03,
      "type": "addition"
    }
  ]
}
{
  "reactant": "C=C(C)N(C)SC",
  "reactions_ev": [
    {
      "product": "C=S.CN=C(C)C",
      "barrier": 1.76,
      "reaction_energy": 0.64,
      "error": 0.02
    }
  ]
}
{
  "reactant": "COCC(P)Cl.FCC1(Br)CO1",
  "reactions_ev": [
    {
      "product": "COCC(Cl)[PH2]1CC(Br)(CF)O1",
      "barrier": 1.67,
      "reaction_energy": -1.27,
      "error": 0.04
    }
  ]
}
{
  "reactant": "NC#CC(N)F.O=C1CCNN1",
  "reactions_ev": [
    {
      "product": "N=C=C([C@@H](N)F)[C@]1(O)CCNN1",
      "barrier": 1.01,
      "reaction_energy": -0.66,
      "error": 0.04,
      "type": "addition"
    },
    {
      "product": "NC(F)C#CNCCNNC=O",
      "barrier": 4.59,
      "reaction_energy": 0.12,
      "error": 0.09
    }
  ]
}
{
  "reactant": "CCC1=C(NO)NO1",
  "reactions_ev": [
    {
      "product": "CCC(=O)C(=N)NO",
      "barrier": 0.73,
      "reaction_energy": -3.13,
      "error": 0.02,
      "type": "ring opening"
    },
    {
      "product": "CCC1(O)ONC1=N",
      "barrier": 1.28,
      "reaction_energy": -2.39,
      "error": 0.03,
      "type": "[1,3] shift of a group"
    }
  ]
}
{
  "reactant": "C/N=N/C(C)=C1\\COCO1",
  "reactions_ev": [
    {
      "product": "CN/N=C(/C)C1=COCO1",
      "barrier": 1.4,
      "reaction_energy": 0.18,
      "error": 0.03,
      "type": "[1,5] hydrogen shift"
    },
    {
      "product": "C=NN/C(C)=C1\\COCO1",
      "barrier": 2.93,
      "reaction_energy": 0.34,
      "error": 0.03,
      "type": "[1,3] hydrogen shift"
    },
    {
      "product": "CC1=NN(C)[C@@H]2OCO[C@H]12",
      "barrier": 3.11,
      "reaction_energy": -0.74,
      "error": 0.03
    },
    {
      "product": "CN/N=C(/C)[C@@]12CO[C@@H]1O2",
      "barrier": 3.7,
      "reaction_energy": 1.43,
      "error": 0.03
    }
  ]
}